Calculated reaction path (gas phase, electronic energies; machine-learned potential, ±2 kJ/mol)

C[C@@]1(N)CNO[C@@H]1F → CC(=N)CN.O=CF

17
reactant, positions in Å
C -1.51 -0.54 -0.61
C -0.14 -0.33 0.01
N 0.32 -1.58 0.58
C 0.86 0.23 -1.03
N 1.16 1.62 -0.64
O 0.06 1.99 0.23
C -0.21 0.87 0.98
F 0.76 0.72 1.97
H -1.89 0.40 -1.03
H -2.22 -0.90 0.13
H -1.45 -1.27 -1.41
H -0.41 -1.99 1.15
H 1.12 -1.43 1.18
H 1.78 -0.35 -1.04
H 0.42 0.23 -2.02
H 1.96 1.61 -0.01
H -1.17 1.02 1.48

17
transition state, 214 kJ/mol above the reactant
C -1.42 -0.67 -0.68
C -0.12 -0.24 -0.04
N 0.40 -1.25 0.80
C 0.88 0.25 -1.08
N 2.01 1.01 -0.65
O -0.54 2.17 0.20
C -0.50 1.15 0.93
F 0.50 1.16 1.92
H -1.89 0.18 -1.17
H -2.11 -1.07 0.06
H -1.23 -1.45 -1.42
H -0.28 -1.67 1.41
H 1.20 -0.95 1.34
H 1.26 -0.66 -1.56
H 0.35 0.82 -1.84
H 2.32 0.67 0.26
H -1.42 0.82 1.43

17
product, -108 kJ/mol relative to the reactant
C -1.34 -0.84 -1.14
C -0.17 -0.75 -0.20
N -0.21 -1.00 1.05
C 1.12 -0.29 -0.83
N 2.27 -0.15 0.05
O -1.72 2.02 0.62
C -0.82 1.95 1.37
F 0.41 2.39 1.06
H -1.67 0.17 -1.38
H -2.17 -1.38 -0.69
H -1.06 -1.33 -2.07
H -1.14 -1.31 1.31
H 2.08 0.58 0.72
H 1.37 -0.99 -1.63
H 0.94 0.67 -1.32
H 2.36 -1.00 0.60
H -0.82 1.55 2.38

Bond lengths, start to saddle to product (Å; atoms in order): C2–C7 1.54, 1.74, 3.19; N3–H13 1.01, 1.01, 2.80; N5–O6 1.45, 2.93, 4.58; N5–H13 3.55, 2.91, 1.01


CN1C[C@@](O)(Br)[C@@H]1F → Br.CN1CC(=O)C1F (loss of hydrogen bromide)

15
reactant, positions in Å
C 1.65 -0.69 1.01
N 0.44 -0.67 0.22
C 0.39 0.01 -1.08
C -1.06 0.37 -0.76
O -1.40 1.66 -1.07
Br -2.35 -0.91 -1.50
C -0.73 -0.00 0.70
F -0.47 1.16 1.42
H 2.04 0.31 1.21
H 1.45 -1.18 1.96
H 2.40 -1.28 0.48
H 1.00 0.92 -1.14
H 0.57 -0.64 -1.94
H -2.24 1.88 -0.64
H -1.42 -0.59 1.31

15
transition state, 155 kJ/mol above the reactant
C 1.70 -0.76 1.02
N 0.54 -0.57 0.18
C 0.59 0.22 -1.06
C -0.82 0.62 -0.73
O -1.55 1.48 -1.28
Br -3.23 -0.73 -0.93
C -0.65 0.05 0.68
F -0.40 1.16 1.49
H 2.15 0.19 1.32
H 1.41 -1.31 1.91
H 2.44 -1.35 0.47
H 1.26 1.08 -1.06
H 0.72 -0.36 -1.97
H -2.51 1.19 -1.02
H -1.39 -0.56 1.17

15
product, 32 kJ/mol relative to the reactant
C 1.81 -0.71 1.02
N 0.75 -0.55 0.04
C 0.88 0.42 -1.07
C -0.63 0.58 -0.94
O -1.50 1.06 -1.61
Br -4.31 0.01 -0.04
C -0.56 -0.12 0.43
F -0.56 0.86 1.42
H 2.08 0.23 1.50
H 1.48 -1.41 1.79
H 2.69 -1.13 0.53
H 1.41 1.35 -0.81
H 1.27 0.01 -2.00
H -3.28 0.62 -0.81
H -1.26 -0.89 0.74

Changing bonds at start, saddle and product (Å; atoms numbered as listed): C4–Br6 1.96, 2.78, 3.84; O5–H14 0.96, 1.04, 2.00; Br6–H14 2.92, 2.06, 1.43


C=C1C[C@H](C)O[C@@H]1F → CC1CC(CF)=CO1 ([1,3] shift of a group)

17
reactant, positions in Å
C -2.05 -0.61 -1.08
C -0.90 -0.56 -0.42
C -0.63 -0.04 0.97
C 0.89 0.08 0.99
C 1.39 1.45 0.58
O 1.33 -0.93 0.05
C 0.42 -1.02 -0.98
F 0.79 -0.19 -2.03
H -2.97 -0.24 -0.64
H -2.10 -1.01 -2.08
H -1.13 0.90 1.17
H -0.96 -0.77 1.71
H 1.32 -0.21 1.94
H 0.95 1.76 -0.36
H 2.48 1.44 0.47
H 1.13 2.18 1.35
H 0.44 -2.03 -1.38

17
transition state, 228 kJ/mol above the reactant
C -1.79 -0.49 -1.19
C -0.89 -0.82 -0.23
C -0.62 -0.17 1.10
C 0.90 -0.01 1.07
C 1.37 1.35 0.60
O 1.35 -0.98 0.04
C 0.34 -1.25 -0.72
F -0.15 0.45 -2.18
H -2.59 0.21 -1.00
H -1.81 -1.00 -2.14
H -1.11 0.80 1.19
H -0.94 -0.79 1.93
H 1.39 -0.33 1.98
H 0.90 1.57 -0.37
H 2.45 1.37 0.49
H 1.08 2.10 1.33
H 0.54 -1.81 -1.62

17
product, 18 kJ/mol relative to the reactant
C -1.97 -0.58 -1.24
C -0.71 -0.56 -0.47
C -0.50 0.15 0.84
C 1.02 0.02 1.02
C 1.77 1.28 0.67
O 1.44 -1.03 0.09
C 0.42 -1.19 -0.79
F -2.27 0.70 -1.71
H -2.82 -0.88 -0.62
H -1.90 -1.24 -2.10
H -0.80 1.20 0.81
H -1.06 -0.34 1.65
H 1.30 -0.34 2.01
H 1.48 1.62 -0.32
H 2.84 1.12 0.69
H 1.52 2.07 1.39
H 0.64 -1.82 -1.64

Changing bonds at start, saddle and product (Å; atoms numbered as listed): C7–F8 1.40, 2.30, 3.42; C1–F8 3.03, 2.13, 1.40